Loss of ethylene: 6 computed examples (gas phase, no zero-point energy; products apart; closed-shell steps only)

(barrier, reaction energy; kcal/mol)
CCCC(C(=O)OC)=C(C)C | C=C.COC(=O)C(C)=C(C)C | 85.2 ± 2.0 | 26.0 ± 0.4
CCC(C=O)CN=C=O | C=C.O=C=NC/C=C/O | 61.8 ± 0.6 | 34.7 ± 0.6
CCN(C)C(Br)=C=N | C=C.CNC(Br)=C=N | 73.6 ± 0.6 | 23.5 ± 0.6
C=NC(CC)N(C=O)C=O | C/N=C\N(C=O)C=O.C=C | 70.2 ± 0.7 | 28.5 ± 0.7
CCN1C=NCCC1(C)F | C=C.CC1(F)CCNC=N1 | 69.6 ± 0.7 | 22.6 ± 0.7
CCS/C(CCF)=N/C | C=C.CNC(=S)CCF | 46.5 ± 0.6 | 12.3 ± 0.6